Computed reactions, easiest found (electronic energies, gas phase; reactants and products apart; closed-shell steps only; from a machine-learned potential, ±0.6 kcal/mol)

From CCC(=N)/C=C(/C)F
1. CCC(N)=C=C(C)F; barrier 62.9 kcal/mol, energy change 19.9 kcal/mol  ([1,3] hydrogen shift)
2. C=C.CC(F)C=C=N; barrier 74.1 kcal/mol, energy change 39.1 kcal/mol  (loss of ethylene)
3. C=C=CC(=N)CC.F; barrier 75.2 kcal/mol, energy change 27.7 kcal/mol  (loss of hydrogen fluoride)
4. C=C(F)/C=C(/N)CC; barrier 76.9 kcal/mol, energy change 4.3 kcal/mol  ([1,5] hydrogen shift)
5. C/C=C(N)\C=C(\C)F; barrier 87.7 kcal/mol, energy change 4.2 kcal/mol  ([1,3] hydrogen shift)
6. CC1(F)CCC(=N)C1; barrier 96.6 kcal/mol, energy change -16.4 kcal/mol
7. C=C(C)F.CCC#N; barrier 98.0 kcal/mol, energy change 7.9 kcal/mol

---

From NC1CNPC1.S=NC1CN1
1. C1NPC[C@@H]1NSN[C@H]1CN1; barrier 23.6 kcal/mol, energy change -28.4 kcal/mol  (addition)